COC(=O)C1CS1 with 14 partners: lowest computed barriers found (electronic energies, gas phase; reactants and products apart; closed-shell steps only)

barrier and reaction energy in kJ/mol
performic acid → COC(=O)C1CS1=O.O=CO   48 ± 3   -196 ± 3
acetic acid → CO[C@](O)(OC(C)=O)[C@@H]1CS1   58 ± 3   21 ± 3
formic acid → CO[C@](O)(OC=O)[C@@H]1CS1   77 ± 3   23 ± 3
hydrogen bromide → CO.O=C(Br)C1CS1   104 ± 2   54 ± 2
hydrazoic acid → COC(=O)C1CS1=N.N#N   137 ± 3   -124 ± 3
phosphaethene → CO/C(OPC)=C1/CS1   153 ± 3   8 ± 3
methylamine → CN[C@](O)(OC)[C@@H]1CS1   155 ± 3   4 ± 3
methanethiol → CO[C@](O)(SC)[C@H]1CS1   160 ± 3   22 ± 3
silane → CO[C@H](O[SiH3])[C@H]1CS1   161 ± 2   -104 ± 2
aniline → CO[C@](O)(Nc1ccccc1)[C@H]1CS1   176 ± 4   22 ± 4
methyl vinyl ether → CO/C(OC(C)OC)=C1/CS1   204 ± 3   78 ± 3
cyclopentadiene → COC(=O)[C@]1([C@H]2C=CCC2)CS1   205 ± 4   -92 ± 4
1,3-butadiene → C/C=C\C[C@H]1S[C@@H]1C(=O)OC   231 ± 9   -100 ± 3
hydrogen cyanide → CO/C(OC=N)=C1\CS1   233 ± 3   125 ± 3